Lowest calculated barriers found (electronic energies, gas phase; reactants and products apart; closed-shell steps only; from a machine-learned potential)

C/C=C/B(O)O.NO
1. CC(CB(O)O)ON; activation energy 44.7 ± 0.6 kcal/mol, ΔE = -21.4 ± 0.6 kcal/mol  (addition)

C#N.C=C(C)c1ccc(C#N)cc1
1. CC1=C2C=CC(C#N)=CC2N=CC1; activation energy 33.2 ± 0.9 kcal/mol, ΔE = 3.5 ± 0.9 kcal/mol  ([4+2] cycloaddition)
2. C=C(C)C1=C[C@H]2N=C[C@@H]1C=C2C#N; activation energy 44.9 ± 0.9 kcal/mol, ΔE = 19.6 ± 0.9 kcal/mol  ([4+2] cycloaddition)
3. C=C(C)C1=CC(C#N)C(C#N)=CC1; activation energy 56.6 ± 0.9 kcal/mol, ΔE = 6.9 ± 0.9 kcal/mol  (addition)
4. C=C(C)C1=CC2N=CN=C=C2C=C1; activation energy 64.0 ± 0.9 kcal/mol, ΔE = 58.5 ± 0.9 kcal/mol  ([4+2] cycloaddition)
5. C/C(CC#N)=C1/C=CC(C#N)=CC1; activation energy 70.6 ± 0.9 kcal/mol, ΔE = 3.6 ± 0.9 kcal/mol  (addition)

C/C=C/C(C)=C=CCC
1. CC/C=C1/C(C)=CC1C; activation energy 36.6 ± 0.4 kcal/mol, ΔE = -4.0 ± 0.4 kcal/mol  (ring closure (ring of 4))
2. C/C=C/C=C(C)\C=C\C; activation energy 69.6 ± 0.4 kcal/mol, ΔE = -16.1 ± 0.4 kcal/mol  ([1,3] hydrogen shift)
3. CC1=C=CCCC(C)C1; activation energy 107.8 ± 0.4 kcal/mol, ΔE = 0.0 ± 0.4 kcal/mol

C=C(C)C(C)(C)C.CO
1. COC(C)(C)C(C)(C)C; activation energy 47.5 ± 0.4 kcal/mol, ΔE = -15.8 ± 0.4 kcal/mol  (addition)
2. COCC(C)C(C)(C)C; activation energy 58.4 ± 0.4 kcal/mol, ΔE = -13.7 ± 0.4 kcal/mol  (addition)
3. CC(C)(C)C(C)(C)CO; activation energy 62.5 ± 2.0 kcal/mol, ΔE = -22.4 ± 0.4 kcal/mol  (addition)
4. CC(CCO)C(C)(C)C; activation energy 95.1 ± 0.4 kcal/mol, ΔE = -22.5 ± 0.4 kcal/mol  (addition)
5. C.C=C(OC)C(C)(C)C; activation energy 99.2 ± 0.4 kcal/mol, ΔE = -2.1 ± 0.4 kcal/mol
6. C/C=C(\C)C(C)(C)C.O; activation energy 100.7 ± 0.4 kcal/mol, ΔE = -14.4 ± 0.4 kcal/mol